Computed reactions, easiest found (gas phase, electronic energies; products apart; machine-learned potential)

O=C1NCC1OC(F)(F)F

| product | barrier (kcal/mol) | reaction energy (kcal/mol) |
|---|---|---|
| C=[NH+]/C([O-])=C/OC(F)(F)F | 49.5 ± 0.7 | 36.1 ± 0.7 |
| C=COC(F)(F)F.N=C=O | 56.1 ± 0.7 | 6.2 ± 0.7 |
| OC1=NCC1OC(F)(F)F | 64.8 ± 0.7 | 15.0 ± 0.7 |
| C=N.O=C=COC(F)(F)F | 67.2 ± 0.7 | 51.1 ± 0.7 |
| NCC(=C=O)OC(F)(F)F | 80.9 ± 0.7 | 23.1 ± 0.7 |
| O=CN1CC1OC(F)(F)F | 96.2 ± 2.1 | 18.4 ± 0.7 |